Calculated reactions (gas phase, electronic energies; closed-shell steps only; from a machine-learned potential)

reaction, barrier (kJ/mol)
C=C1CCCC1=O>>C1CC2=C(C1)OC2,294 ± 1
C=C1CCCC1=O>>C=C1CCC=C1O,314 ± 1
C=C1CCCC1=O>>OC12C=C1CCC2,330 ± 1
CO[C@@H](C)[C@H](C)NCO>>C=O.CO[C@@H](C)[C@H](C)N,162 ± 3
CO[C@@H](C)[C@H](C)NCO>>C=N[C@@H](C)[C@H](C)OC.O,229 ± 3
CO[C@@H](C)[C@H](C)NCO>>C=CC(C)NCO.CO,297 ± 3